Retro-[4+2] cycloaddition, calculated (electronic energies, gas phase; products apart; closed-shell steps only; ±0.5 kcal/mol)

barrier, reaction energy in kcal/mol
CC1N=NSCN1 | C/C=[NH+]/C[S-].N#N | 7 | -20
C[C@H]1[C@@H]2C=CN1OC2 | C=O.CC1C=CC=N1 | 10 | -24
CC1N=NSCN1 | C/C=N/N=S.C=N | 52 | 45
NC1C=CCNC1 | C=C/C=C/N.C=N | 53 | 30
CCC1=COCC(C)C1(C)C | C=CC.CCC(C=O)=C(C)C | 56 | 24
CC1=CC[C@H](C)[C@H](C)C1 | C/C=C\C.C=CC(=C)C | 70 | 43